Calculated barriers (electronic energies, gas phase; relative to separate molecules; closed-shell steps only)

**C=COC(N)C(=C)N(C)N**
→ C=C(C=N)N(C)N.CC=O: barrier 31 ± 1 kcal/mol  (loss of acetaldehyde)
→ CN(N)/C(=C/N)CCC=O: barrier 33 ± 1 kcal/mol  ([3,3] sigmatropic shift)
→ C=C(C=N)N(C)N.C=CO: barrier 42 ± 1 kcal/mol
→ C/C(=C/N)N(C)N.C=C=O: barrier 43 ± 1 kcal/mol  (loss of ketene)
→ C=C([C@@H]1N[C@@H](C)O1)N(C)N: barrier 81 ± 1 kcal/mol

* * *

**C=C(CC)N=S.PCS/C=C\S**
→ C=C(CC)NSC(C=S)SCP: barrier 16 ± 2 kcal/mol  (addition)
→ CC/C(C/C(=C/S)SCP)=N/S: barrier 22 ± 2 kcal/mol  (addition)

* * *

**C/C=C1\OS[C@@]2(N)C[C@@H]1C2=O**
→ C/C=C(\O[S-])C1CC(=[NH2+])C1=O: barrier 41 ± 2 kcal/mol  (ring opening)
→ C=C(N)SO/C(C=C=O)=C\C: barrier 41 ± 1 kcal/mol
→ C=C[C@@]12OS[C@@]3(N)C[C@@H]1[C@]32O: barrier 63 ± 1 kcal/mol
→ C=CC1=CCC(N)(C=O)SO1: barrier 66 ± 1 kcal/mol
→ C/C=C1\OSC(=N)C(=O)C1C: barrier 89 ± 1 kcal/mol

* * *

**O=CC1(F)CCOCO1**
→ F.O=CC1=CCOCO1: barrier 57 ± 1 kcal/mol  (loss of hydrogen fluoride)
→ O=CC(=O)CCOCF: barrier 60 ± 1 kcal/mol
→ O=COCC/C(F)=C\O: barrier 64 ± 1 kcal/mol
→ F.O=C=C1CCOCO1: barrier 65 ± 1 kcal/mol  (loss of hydrogen fluoride)
→ C=CC(F)(C=O)OCO: barrier 81 ± 1 kcal/mol
→ O=C/C(F)=C/COCO: barrier 89 ± 1 kcal/mol
→ CCC(F)(C=O)OC=O: barrier 90 ± 2 kcal/mol
→ O=C/C(F)=C\COCO: barrier 90 ± 1 kcal/mol
→ O=COCC/C(F)=C/O: barrier 94 ± 2 kcal/mol

* * *

**CC(C)/C(O)=C/N**
→ CC(C)C(O)C=N: barrier 62 ± 1 kcal/mol
→ CC(C)C(=O)CN: barrier 69 ± 1 kcal/mol
→ CC(C)C(=O)C=N.[H][H]: barrier 75 ± 1 kcal/mol  (loss of hydrogen)
→ CC(C)=C=CN.O: barrier 85 ± 1 kcal/mol  (loss of water)
→ C[C@@H]1C[C@]1(O)CN: barrier 85 ± 2 kcal/mol

* * *

**BC(OC)C(=C)C**
→ COC1BC1(C)C: barrier 23 ± 1 kcal/mol
→ B=CC(=C)C.CO: barrier 85 ± 1 kcal/mol  (loss of methanol)
→ B[C@@H]1OCC[C@@H]1C: barrier 94 ± 1 kcal/mol